Calculated reactions, lowest barriers found (electronic energies, gas phase; products apart; ±0.03 eV)

product, reaction energy, barrier (eV)

**CC[C@@H](O)[C@](C)(Cl)CC**
C=C(CC)C(O)CC.Cl	0.93	1.99  (loss of hydrogen chloride)
CC/C(C)=C(/O)CC.Cl	0.77	2.32  (loss of hydrogen chloride)
CC.CCC(C)(Cl)C=O	0.66	3.85  (loss of ethane)
CCC(C)Cl.CCC=O	0.64	3.99
C/C=C/O.CCC(C)Cl	1.02	4.78

---

**CC[C@@](Br)(N(C)O)[C@@](C)(N)O**
CCC(Br)(C(C)=O)N(C)O.N	0.53	1.73  (loss of ammonia)
CCC(Br)(C(C)=N)N(C)O.O	0.67	2.68  (loss of water)
C=C(N)C(Br)(CC)N(C)O.O	0.81	2.81  (loss of water)
CC[C@H](Br)[C@@](C)(N)O.CN=O	1.00	4.60